Computed reactions, easiest found (gas phase, no zero-point energy; reactants and products apart; closed-shell steps only)

# C#CCC1=CC1.O=Nc1cnsc1
* C#CC[C@@]12C[C@@H]1[C@H]1N=[S+][CH-]C1=NO2, activation energy 80 ± 4 kJ/mol   ΔE -129 ± 4 kJ/mol
* O=N[C@@H]1C=NS[C@H]1C=C=CC1=CC1, activation energy 153 ± 4 kJ/mol   ΔE -23 ± 4 kJ/mol

---

# CN(CF)C1=C([O-])[N+](=O)C1=O
* C/N=C1\C(=O)[N+]([O-])=C1OCF, activation energy 327 ± 4 kJ/mol   ΔE 90 ± 3 kJ/mol
* COC1=[N+]([O-])C(=O)/C1=N\CF, activation energy 387 ± 3 kJ/mol   ΔE 100 ± 3 kJ/mol

---

# CC/N=C1\C(Br)N1O
* CCN/C(=C\Br)N=O, activation energy 50 ± 2 kJ/mol   ΔE -92 ± 2 kJ/mol
* CC/N=C(Br)/C=N/O, activation energy 89 ± 2 kJ/mol   ΔE -169 ± 2 kJ/mol
* CC/N=C(O)/N=C/Br, activation energy 124 ± 2 kJ/mol   ΔE -294 ± 2 kJ/mol
* C/C=N/C(CBr)=N\O, activation energy 142 ± 9 kJ/mol   ΔE -175 ± 2 kJ/mol
* CC/N=C1N=C/1Br.O, activation energy 245 ± 3 kJ/mol   ΔE -75 ± 2 kJ/mol

---

# Cl[C@@]12O[C@@H]1C[C@H](Br)S2
* O=C1C[C@H](Br)S[C@@H]1Cl, activation energy 169 ± 2 kJ/mol   ΔE -107 ± 2 kJ/mol
* O[C@]1(Cl)C=C[C@H](Br)S1, activation energy 233 ± 2 kJ/mol   ΔE -73 ± 2 kJ/mol

---

# C=C1COCOC1(N)C#N
* C/C(COC=O)=C(\N)C#N, activation energy 221 ± 3 kJ/mol   ΔE -81 ± 3 kJ/mol
* C=C(COCO)C(=N)C#N, activation energy 227 ± 3 kJ/mol   ΔE 27 ± 3 kJ/mol
* N#C[C@@]1(N)C[C@]12COCO2, activation energy 235 ± 3 kJ/mol   ΔE 46 ± 3 kJ/mol
* C=C(COC=O)C(N)=C=N, activation energy 264 ± 3 kJ/mol   ΔE 46 ± 3 kJ/mol
* C#CCOCOC(N)=C=N, activation energy 360 ± 3 kJ/mol   ΔE 287 ± 3 kJ/mol
* C=CCOCOC(=N)C#N, activation energy 443 ± 3 kJ/mol   ΔE 53 ± 3 kJ/mol

---

# CC(C)C(O)(O)C(C)N
* CC(C)C(=O)C(C)N.O, activation energy 189 ± 3 kJ/mol   ΔE 36 ± 3 kJ/mol
* CC(C)C(C)C(=O)O.N, activation energy 285 ± 3 kJ/mol   ΔE -34 ± 3 kJ/mol
* CC(C)=C(O)C(C)N.O, activation energy 286 ± 3 kJ/mol   ΔE 68 ± 3 kJ/mol
* [CH2-]C([NH3+])C(O)(O)C(C)C, activation energy 313 ± 3 kJ/mol   ΔE 290 ± 3 kJ/mol
* C=CC(O)(O)C(C)C.N, activation energy 322 ± 3 kJ/mol   ΔE 79 ± 3 kJ/mol
* CC(C)C(=O)O.CCN, activation energy 359 ± 3 kJ/mol   ΔE 6 ± 3 kJ/mol
* CC(=N)C(O)(O)C(C)C.[H][H], activation energy 443 ± 3 kJ/mol   ΔE 109 ± 3 kJ/mol